Computed reactions, easiest found (electronic energies, gas phase; reactants and products apart; closed-shell steps only; from a machine-learned potential)

reaction, barrier, reaction energy (kJ/mol)
CC(=C=S)C(C)(C)Br >> CC(C)=C(C)C(=S)Br  131 ± 2  -3 ± 2
CC(=C=S)C(C)(C)Br >> Br.C=C(C)C(C)=C=S  137 ± 2  77 ± 3
CC(=C=S)C(C)(C)Br >> C[C@@]1(Br)C[C@]1(C)C=S  228 ± 9  36 ± 2
CC(=C=S)C(C)(C)Br >> CC(=C=S)C(C)CBr  247 ± 2  15 ± 2
CC(=C=S)C(C)(C)Br >> C=C(C)Br.CC#CS  253 ± 2  168 ± 2
CC(=C=S)C(C)(C)Br >> C=C(C=S)C(C)(C)Br  274 ± 2  4 ± 2
COC(=O)C1CS1.[SiH4] >> CO[C@H](O[SiH3])[C@H]1CS1  161 ± 2  -104 ± 2
COCC(=O)F.OC1=NNO1 >> COC[C@](O)(F)[C@@]1(O)N=NO1  118 ± 3  -66 ± 3
COCC(=O)F.OC1=NNO1 >> COCC(=O)F.O=C=NNO  135 ± 3  -52 ± 3
C=CC12CB(CCN1)SN2 >> C=CC1=[NH+]CCB(S[NH-])C1  128 ± 9  55 ± 9
C=CC12CB(CCN1)SN2 >> C=CC1=NSB(CCN)C1  207 ± 3  -124 ± 3
C=CC12CB(CCN1)SN2 >> CC1C2=[NH+]CC[B-]3(C2)SN13  265 ± 3  -32 ± 3
C=CC12CB(CCN1)SN2 >> C[C@H]1N2CCB3C[C@]12NS3  298 ± 3  45 ± 3
CC(C)(C)C1CS1 >> CC(C)(C)/C=C/S  243 ± 9  15 ± 2
CC(C)(C)C1CS1 >> CC(C)(C)/C=C\S  244 ± 9  24 ± 2
CC(C)(C)C1CS1 >> C=C(S)C(C)(C)C  255 ± 9  15 ± 2
CC(C)(C)C1CS1 >> CC(C)(C)CC=S  300 ± 9  12 ± 2
CC(C)(C)C1CS1 >> CC1CSC1(C)C  304 ± 2  -3 ± 2
CCOC(Cl)CBr >> CCO/C=C/Br.Cl  194 ± 2  92 ± 2
CCOC(Cl)CBr >> Br.C=C(Cl)OCC  285 ± 2  89 ± 2
CCOC(Cl)CBr >> CCCl.O=CCBr  295 ± 2  46 ± 2
CCOC(Cl)CBr >> C=C.OC(Cl)CBr  302 ± 2  82 ± 2
CCOC(Cl)CBr >> CCO.Cl/C=C/Br  327 ± 2  106 ± 2